Calculated reactions (electronic energies, gas phase; machine-learned potential, ±3 kJ/mol)

product, barrier (kJ/mol)

CC(C)(C)N(C#[O+])CN
C=[NH2+].CC(C)CN=C=O	187
CC(=O)[N+](CN)=C(C)C	260  ([1,3] shift of a group)
CC1(C)CC(O)=[N+]1CN	315